Loss of hydrogen: 6 computed examples (gas phase, electronic energies; closed-shell steps only; machine-learned potential)

barrier in kcal/mol
- C[C@]12[BH2-][OH+][C@@]1(O)SC2 → C[C@]12BO[C@@]1(O)SC2.[H][H]: 33.3 ± 0.6
- O/C=C\CO → O=C/C=C/O.[H][H]: 57.7 ± 0.2
- OC/C=C\F → O=C/C=C\F.[H][H]: 93.6 ± 0.4
- CC(C)(O)C(O)(O)CO → CC(C)(O)C(O)(O)C=O.[H][H]: 94.3 ± 0.4
- CC(C)(C)/C=C/CO → CC(C)(C)/C=C/C=O.[H][H]: 94.5 ± 0.3
- OC/C=C/[SiH3] → OCC1=C[SiH2]1.[H][H]: 97.1 ± 0.4